Computed activation energies (electronic energies, gas phase; from a machine-learned potential, ±0.6 kcal/mol)

C[C:2](C)(/[O+:1]=C/C=C\[SiH3])[CH3:3]>>C[CH:2](C)[CH2:3]/[O+:1]=C/C=C\[SiH3]
broken O1-C2, C3-H4; formed O1-C3, C2-H4
barrier 38.2 kcal/mol

C[C:3](C)(/[O+]=[CH:1]/C=C\[SiH3:2])[CH3:4]>>C[C:3](C)=[O+][CH:1]1C=C[SiH2:2]1.[CH4:4]
broken Si2-H5, C3-C4; formed C1-Si2, H5-C4
barrier 72.8 kcal/mol

CC(C)(C)/[O+]=[CH:2]/[CH:1]=C\[SiH3:3]>>CC(C)(C)/[O+]=[CH:2]/[SiH2:3]C=[CH2:1]
broken C1-C2, Si3-H4; formed C1-H4, C2-Si3
barrier 76.8 kcal/mol